Ring opening, calculated reaction energy and barrier (gas phase, electronic energies; from a machine-learned potential)

(reaction energy, barrier; eV)
C[C@]1(CCl)N=C[C@H]1N=O → C/C(CCl)=N\C=C/N=O: -0.47 ± 0.03, 1.20 ± 0.03
CCCCC1=C(Cl)C1C → C/C=C(\[C]Cl)CCCC: 0.99 ± 0.09, 1.46 ± 0.03
NCC1C=N1 → C#[N+][CH-]CN: 0.48 ± 0.02, 2.31 ± 0.02
CC/N=C1/OC2NC2=C1N → CC/N=C1/OC=C([NH-])C1=[NH2+]: -1.21 ± 0.09, 0.32 ± 0.03
C/N=C(\C)C1(C)CC=N1 → C=C/N=C(C)\C(C)=N\C: -0.15 ± 0.03, 1.61 ± 0.03
C[C@]1(CCl)N=C[C@H]1N=O → C/C(CCl)=N/C=C/N=O: -0.47 ± 0.03, 1.24 ± 0.03
CC1(C)C[C@H]2N[C@@H]2CS1 → CC1(C)CC=[NH+][CH-]CS1: -0.25 ± 0.03, 1.06 ± 0.03
S=C(CS)C1CN1 → C=[NH+]/C=C(/[S-])CS: 0.24 ± 0.02, 1.60 ± 0.02
NC(N)=C1NC(O)O1 → NC(N)=C([O-])/[NH+]=C/O: 0.08 ± 0.02, 1.21 ± 0.02
FCC1C=N1 → C#[N+][CH-]CF: 0.45 ± 0.02, 2.22 ± 0.02